Lowest calculated barriers found (gas phase, electronic energies; products apart; from a machine-learned potential)

**C[Si@@H](Cl)[C@H](N)C=N**

| product | barrier (kcal/mol) | reaction energy (kcal/mol) |
|---|---|---|
| C=[SiH]Cl.N/C=C/N | 53.7 ± 0.5 | +58.3 ± 0.5 |
| C[Si@H](N)[C@@H](Cl)C=N | 56.9 ± 0.5 | +8.0 ± 0.5 |
| C[Si@@H](Cl)[C@@H]1N[C@@H]1N | 57.9 ± 2.1 | +13.0 ± 0.5 |
| C[SiH](Cl)/C(N)=C\N | 58.8 ± 0.5 | -0.7 ± 0.5 |
| C[Si](N)(Cl)CC=N | 75.0 ± 0.5 | -36.8 ± 0.5 |